[1,5] hydrogen shift, calculated barrier and reaction energy (gas phase, electronic energies; closed-shell steps only; from a machine-learned potential, ±3 kJ/mol)

barrier, reaction energy in kJ/mol
C=C(C)SC1[SH+][BH-]1CC | CC[BH-]1SC1[S+]=C(C)C | 104 | +53
CC1C(F)=C(F)C(O)=C1P | CC1=C(F)C(F)=C(O)C1P | 157 | +6
C/C=C(/C)C(=O)SP | C=C/C(C)=C(\O)SP | 157 | +66
CC1C(F)=C(F)C(O)=C1P | C[C@@H]1C(=P)C(O)=C(F)[C@@H]1F | 240 | -20
C=C=C(C)/C(F)=C/C | C=C/C(C)=C(/F)C=C | 301 | -55
C=C(OCF)/C(Br)=C/C | C=C/C(Br)=C(\C)OCF | 308 | +3
C/C=C(/C#CCS)CO | C=CC(=C=CCS)CO | 327 | -3